Loss of acetylene, calculated (gas phase, electronic energies; products apart; closed-shell steps only; ±0.5 kcal/mol)

(reaction energy; kcal/mol)
- C=C=C(C)C(C)(Br)C=C → C#C.C=C/C(C)=C(/C)Br: 26
- C#CCNC(C)CC → C#C.C=NC(C)CC: 20
- C=CCC(C)(C)CC → C#C.CCC(C)(C)C: 37
- C#CC(C)(C)CC → C#C.C=C(C)CC: 27
- C#CC1(Cl)CC=C1OC=C → C#C.C#CC1(Cl)CCC1=O: 18
- C#CC(C)(C)CC → C#C.CC=C(C)C: 26